Calculated reactions, lowest barriers found (gas phase, no zero-point energy; relative to separate molecules; products apart, ions in contact; closed-shell steps only; from a machine-learned potential)

Reactions of C/N=C(\Cl)C(CN)OC
→ C=O.CN/C(Cl)=C/CN: activation energy 2.42 ± 0.03 eV; ΔE 0.86 ± 0.03 eV
→ C=O.CN/C(Cl)=C\CN: activation energy 2.47 ± 0.03 eV; ΔE 0.85 ± 0.03 eV
→ C=C(OC)/C(Cl)=N/C.N: activation energy 2.70 ± 0.03 eV; ΔE 0.56 ± 0.03 eV

Reactions of CC(Br)(C=N)ON
→ C[C@@]1(Br)ON[C@H]1N: activation energy 2.26 ± 0.02 eV; ΔE 0.12 ± 0.02 eV
→ N=CC(CBr)ON: activation energy 2.86 ± 0.02 eV; ΔE 0.21 ± 0.02 eV

Reactions of C#C/C(O)=N\N=C=C=S
→ OC1=C=C[N+](=C=C=S)[N-]1: activation energy 1.11 ± 0.09 eV; ΔE 0.62 ± 0.09 eV

Reactions of CSSC(=N)O.NC#CS
→ CSSC(N)=O.N=C[C]S: activation energy 0.89 ± 0.03 eV; ΔE 0.57 ± 0.03 eV

Reactions of C=C=NOC=S.FC1=CN=NC1
→ FC12C=NN(C1)/C(=N/OC=S)C2: activation energy 1.01 ± 0.04 eV; ΔE -1.71 ± 0.04 eV

Reactions of CCC1CCC(NC)=C=C1O
→ C=CC(CC)C(O)=C=CNC: activation energy 3.23 ± 0.03 eV; ΔE 0.56 ± 0.03 eV
→ CCCCCC(=C=C=O)NC: activation energy 3.59 ± 0.03 eV; ΔE -0.55 ± 0.03 eV
→ CCC(CC)C(O)=C=C=NC: activation energy 3.77 ± 0.03 eV; ΔE 0.27 ± 0.03 eV

Reactions of C=C(B(C)CN)C(N)=O
→ CB1C[NH2+]C/C1=C(/N)[O-]: activation energy 1.00 ± 0.03 eV; ΔE 0.20 ± 0.03 eV
→ C=CB(C)CN.N=C=O: activation energy 3.46 ± 0.03 eV; ΔE 0.75 ± 0.03 eV

Reactions of C[C@@H]1C[C@@](C)(Cl)CCN1
→ CC1=CC(C)NCC1.Cl: activation energy 2.43 ± 0.03 eV; ΔE 0.94 ± 0.03 eV
→ C=C1CCNC(C)C1.Cl: activation energy 2.45 ± 0.03 eV; ΔE 0.99 ± 0.03 eV
→ CC1=CC[NH2+]C(C)C1.[Cl-]: activation energy 2.93 ± 0.03 eV; ΔE 0.30 ± 0.03 eV
→ CC1=CC(C)[NH2+]CC1.[Cl-]: activation energy 3.13 ± 0.03 eV; ΔE 0.49 ± 0.03 eV
→ C.CC1(Cl)CC=NCC1: activation energy 3.97 ± 0.09 eV; ΔE 0.75 ± 0.03 eV
→ C/C=N/CCC(C)(C)Cl: activation energy 4.68 ± 0.03 eV; ΔE 0.65 ± 0.03 eV
→ C=NC(C)CC(C)(C)Cl: activation energy 4.81 ± 0.03 eV; ΔE 0.81 ± 0.03 eV
→ C/C=N\CCC(C)(C)Cl: activation energy 5.00 ± 0.03 eV; ΔE 0.80 ± 0.03 eV

Reactions of COC1=CC(C)N=C(F)C1
→ C.COc1ccnc(F)c1: activation energy 3.08 ± 0.03 eV; ΔE -0.25 ± 0.03 eV
→ C[C@@H]1N=C(F)CC(=O)[C@H]1C: activation energy 3.33 ± 0.03 eV; ΔE -0.79 ± 0.03 eV
→ COC1=C[C@@H](F)N2[C@H](C)[C@H]12: activation energy 3.38 ± 0.03 eV; ΔE 1.31 ± 0.03 eV
→ CO[C@@H]1C[C@@]2(F)N=C(C)[C@@H]12: activation energy 4.79 ± 0.03 eV; ΔE 1.62 ± 0.03 eV

Reactions of CCC(CN)CNC
→ CC[C-](C[NH3+])CNC: activation energy 2.98 ± 0.02 eV; ΔE 2.70 ± 0.02 eV
→ C=C(CC)CN.CN: activation energy 3.08 ± 0.03 eV; ΔE 0.72 ± 0.02 eV
→ C=NC.CCCCN: activation energy 4.59 ± 0.02 eV; ΔE 0.83 ± 0.02 eV

Reactions of C=C(O)C#CSOCC
→ C=C(O)C=C=S.CC=O: activation energy 1.41 ± 0.03 eV; ΔE -0.77 ± 0.03 eV
→ CCOSC#CC(C)=O: activation energy 2.45 ± 0.03 eV; ΔE -0.47 ± 0.03 eV

Reactions of B/C(Cl)=C/CBr
→ ClB/C=C\CBr: activation energy 1.25 ± 0.02 eV; ΔE -1.54 ± 0.02 eV
→ B=C(Cl)C=C.Br: activation energy 2.79 ± 0.02 eV; ΔE 1.88 ± 0.02 eV